Computed reactant, transition state and product (gas phase, no zero-point energy; machine-learned potential, ±0.5 kcal/mol)

CC(O)(F)C1CC1 → CC(=O)C1CC1.F (loss of hydrogen fluoride)

16
reactant, positions in Å
C -1.88 -0.12 0.57
C -0.77 0.26 -0.38
O -0.39 1.58 -0.25
F -1.28 0.08 -1.67
C 0.45 -0.61 -0.26
C 1.55 -0.23 0.69
C 1.76 -0.14 -0.79
H -1.53 -0.02 1.60
H -2.74 0.52 0.41
H -2.18 -1.15 0.40
H -1.19 2.12 -0.25
H 0.22 -1.66 -0.35
H 2.04 -1.02 1.23
H 1.44 0.70 1.23
H 2.40 -0.87 -1.27
H 1.78 0.85 -1.23

16
transition state, 37.7 kcal/mol above the reactant
C -1.96 0.12 0.45
C -0.56 0.41 0.02
O -0.10 1.63 0.12
F -0.98 0.96 -1.79
C 0.39 -0.69 -0.08
C 1.67 -0.51 0.73
C 1.71 -0.43 -0.74
H -1.92 -0.08 1.52
H -2.59 0.98 0.27
H -2.34 -0.76 -0.06
H -0.48 1.78 -0.92
H -0.03 -1.68 -0.13
H 2.04 -1.40 1.22
H 1.75 0.41 1.29
H 2.12 -1.26 -1.30
H 1.82 0.55 -1.19

16
product, -4.6 kcal/mol relative to the reactant
C -1.89 -0.10 -0.09
C -0.43 0.23 -0.10
O -0.01 1.34 -0.38
F -1.81 3.14 -0.90
C 0.51 -0.86 0.22
C 1.80 -0.47 0.91
C 1.84 -0.86 -0.52
H -2.16 -0.50 0.89
H -2.49 0.78 -0.32
H -2.09 -0.89 -0.81
H -1.11 2.54 -0.73
H 0.08 -1.82 0.47
H 2.19 -1.16 1.64
H 1.90 0.58 1.14
H 2.24 -1.82 -0.79
H 1.96 -0.06 -1.24

Bond lengths, start to saddle to product (Å; atoms in order): C2–F4 1.40, 1.93, 3.32; O3–H11 0.96, 1.12, 1.66; F4–H11 2.49, 1.29, 0.94